Lowest calculated barriers found (electronic energies, gas phase; relative to separate molecules; products apart, ions in contact; machine-learned potential)

Reactant: C=[N+](C)[O-].OCC(F)F
Product: CN(O)COCC(F)F
Barrier: 21.6 ± 0.6 kcal/mol
Reaction energy: -12.6 ± 0.6 kcal/mol

---

Reactant: C=[N+](C)[O-].COCCO
Product: COCCOCN(C)O
Barrier: 26.1 ± 0.6 kcal/mol
Reaction energy: -13.9 ± 0.6 kcal/mol

Reactant: C=[N+](C)[O-].COCCO
Product: COCC(O)CN(C)O
Barrier: 45.9 ± 0.6 kcal/mol
Reaction energy: -23.2 ± 0.6 kcal/mol

Reactant: C=[N+](C)[O-].COCCO
Product: C=NO.COCCOC
Barrier: 66.0 ± 0.6 kcal/mol
Reaction energy: 1.3 ± 0.6 kcal/mol

---

Reactant: C=[N+](C)[O-].OCCCO
Product: CN(O)COCCCO
Barrier: 16.6 ± 0.7 kcal/mol
Reaction energy: -13.4 ± 0.7 kcal/mol

Reactant: C=[N+](C)[O-].OCCCO
Product: C[NH+]([O-])COCCCO
Barrier: 62.6 ± 0.7 kcal/mol
Reaction energy: 4.8 ± 0.7 kcal/mol

Reactant: C=[N+](C)[O-].OCCCO
Product: C=NO.COCCCO
Barrier: 67.1 ± 0.7 kcal/mol
Reaction energy: -0.5 ± 0.7 kcal/mol

Reactant: C=[N+](C)[O-].OCCCO
Product: CN(CO)OCCCO
Barrier: 84.9 ± 0.7 kcal/mol
Reaction energy: -14.7 ± 0.6 kcal/mol

---

Reactant: C=[N+](C)[O-].NC(=O)CO
Product: CN1COC(N)(CO)O1
Barrier: 17.5 ± 0.7 kcal/mol
Reaction energy: -4.4 ± 0.7 kcal/mol

---

Reactant: C=[N+](C)[O-].CCO
Product: CCOCN(C)O
Barrier: 23.7 ± 0.5 kcal/mol
Reaction energy: -14.8 ± 0.5 kcal/mol

Reactant: C=[N+](C)[O-].CCO
Product: C=NO.CCOC
Barrier: 69.6 ± 0.5 kcal/mol
Reaction energy: -1.8 ± 0.5 kcal/mol

---

Reactant: C=[N+](C)[O-].OCc1ccc(F)cc1
Product: CN1C[C@]2(F)C=CC(CO)=C[C@@H]2O1
Barrier: 28.2 ± 0.9 kcal/mol
Reaction energy: -0.5 ± 0.9 kcal/mol

Reactant: C=[N+](C)[O-].OCc1ccc(F)cc1
Product: C=[N+]([O-])CC1CC(CO)=CC=C1F
Barrier: 41.4 ± 0.9 kcal/mol
Reaction energy: 6.5 ± 0.9 kcal/mol

---

Reactant: C=[N+](C)[O-].CC(C)CO
Product: CC(C)COCN(C)O
Barrier: 22.9 ± 0.7 kcal/mol
Reaction energy: -14.5 ± 0.6 kcal/mol

Reactant: C=[N+](C)[O-].CC(C)CO
Product: CC(C)CO.[CH]N(C)O
Barrier: 23.1 ± 0.6 kcal/mol
Reaction energy: 28.9 ± 0.6 kcal/mol

Reactant: C=[N+](C)[O-].CC(C)CO
Product: C=NO.COCC(C)C
Barrier: 67.7 ± 0.7 kcal/mol
Reaction energy: -1.8 ± 0.6 kcal/mol

---

Reactant: C=[N+](C)[O-].CC#CCO
Product: CC1=C(CO)CN(C)O1
Barrier: 13.7 ± 0.6 kcal/mol
Reaction energy: -48.5 ± 0.7 kcal/mol

Reactant: C=[N+](C)[O-].CC#CCO
Product: CC(=C=CO)CN(C)O
Barrier: 47.9 ± 0.6 kcal/mol
Reaction energy: -22.9 ± 0.6 kcal/mol

---

Reactant: CC#CCO.O=[O+][O-]
Product: CC1=C(CO)OOO1
Barrier: 6.2 ± 0.4 kcal/mol
Reaction energy: -65.5 ± 0.3 kcal/mol

Reactant: CC#CCO.O=[O+][O-]
Product: CC#CC(O)OOO
Barrier: 19.3 ± 2.0 kcal/mol
Reaction energy: -50.6 ± 0.3 kcal/mol

Reactant: CC#CCO.O=[O+][O-]
Product: OCC#CCOOO
Barrier: 25.1 ± 2.0 kcal/mol
Reaction energy: -39.9 ± 0.3 kcal/mol

---

Reactant: NCO.O=[O+][O-]
Product: NC(O)OOO
Barrier: 16.9 ± 2.0 kcal/mol
Reaction energy: -53.7 ± 0.4 kcal/mol

Reactant: NCO.O=[O+][O-]
Product: [NH2+]=CO.[O-]OO
Barrier: 19.4 ± 2.0 kcal/mol
Reaction energy: 11.2 ± 2.0 kcal/mol

Reactant: NCO.O=[O+][O-]
Product: OCNOOO
Barrier: 23.0 ± 0.4 kcal/mol
Reaction energy: -18.4 ± 0.4 kcal/mol

---

Reactant: N#Cc1ccc(CO)cc1.O=[O+][O-]
Product: N#CC1=CC=C(CO)[C@H]2OOO[C@@H]12
Barrier: 14.6 ± 0.9 kcal/mol
Reaction energy: -22.4 ± 0.9 kcal/mol

Reactant: N#Cc1ccc(CO)cc1.O=[O+][O-]
Product: N#C[C@]12C=CC(CO)=C[C@H]1OOO2
Barrier: 16.5 ± 0.9 kcal/mol
Reaction energy: -17.0 ± 1.0 kcal/mol

Reactant: N#Cc1ccc(CO)cc1.O=[O+][O-]
Product: N#Cc1ccc(CO)c(OOO)c1
Barrier: 35.5 ± 2.2 kcal/mol
Reaction energy: -44.7 ± 0.9 kcal/mol

Reactant: N#Cc1ccc(CO)cc1.O=[O+][O-]
Product: N#Cc1ccc(CO)cc1OOO
Barrier: 35.8 ± 2.2 kcal/mol
Reaction energy: -43.8 ± 0.9 kcal/mol

---

Reactant: O=[O+][O-].OCc1ccccc1
Product: OC[C@]12C=CC=C[C@H]1OOO2
Barrier: 9.6 ± 0.5 kcal/mol
Reaction energy: -25.8 ± 0.5 kcal/mol

Reactant: O=[O+][O-].OCc1ccccc1
Product: OCC1=CC=C[C@H]2OOO[C@@H]12
Barrier: 10.7 ± 0.5 kcal/mol
Reaction energy: -23.2 ± 0.6 kcal/mol

Reactant: O=[O+][O-].OCc1ccccc1
Product: OCC1=C[C@H]2OOO[C@H]2C=C1
Barrier: 12.3 ± 0.5 kcal/mol
Reaction energy: -22.7 ± 0.6 kcal/mol

Reactant: O=[O+][O-].OCc1ccccc1
Product: OOOC(O)c1ccccc1
Barrier: 18.4 ± 2.1 kcal/mol
Reaction energy: -53.4 ± 0.5 kcal/mol

Reactant: O=[O+][O-].OCc1ccccc1
Product: OCc1ccccc1OOO
Barrier: 31.8 ± 2.0 kcal/mol
Reaction energy: -46.4 ± 0.5 kcal/mol

Reactant: O=[O+][O-].OCc1ccccc1
Product: OCc1cccc(OOO)c1
Barrier: 33.1 ± 2.1 kcal/mol
Reaction energy: -44.8 ± 0.4 kcal/mol